Computed activation energies (gas phase, no zero-point energy; relative to separate molecules; closed-shell steps only)

reactant: CC(=O)C/C(F)=C/CCBr
product: C=C(F)CCCBr.C=C=O
barrier: 69.5 ± 0.7 kcal/mol

reactant: CC(=O)C/C(F)=C/CCBr
product: C=C(O)C/C(F)=C/CCBr
barrier: 70.7 ± 0.7 kcal/mol

reactant: CC(=O)C/C(F)=C/CCBr
product: CC1=C[C@H](F)[C@H](CCBr)O1
barrier: 70.9 ± 0.7 kcal/mol

reactant: CC(=O)C/C(F)=C/CCBr
product: C[C@H]1C=C(F)[C@H](CCBr)O1
barrier: 75.0 ± 2.1 kcal/mol

reactant: CC(=O)C/C(F)=C/CCBr
product: C=C(C)O.FC#CCCBr
barrier: 86.4 ± 0.7 kcal/mol

* * *

reactant: CC1=NC[O+]=C1O[BH2-]CSC=O
product: CC1=NCOC1OBCSC=O
barrier: 17.5 ± 0.8 kcal/mol

* * *

reactant: C=C(C(C)(C)O)C(C)(C)Cl
product: CC(C)=C(CCl)C(C)(C)O
barrier: 47.8 ± 0.7 kcal/mol

reactant: C=C(C(C)(C)O)C(C)(C)Cl
product: C=C(C)C(=C)C(C)(C)Cl.O
barrier: 70.3 ± 0.7 kcal/mol

reactant: C=C(C(C)(C)O)C(C)(C)Cl
product: CC(C)(Cl)C1(C)OC1(C)C
barrier: 73.0 ± 0.7 kcal/mol

reactant: C=C(C(C)(C)O)C(C)(C)Cl
product: C=CC(C)(C)Cl.CC(C)=O
barrier: 85.1 ± 0.7 kcal/mol

reactant: C=C(C(C)(C)O)C(C)(C)Cl
product: C.C=C(C(C)=O)C(C)(C)Cl
barrier: 91.5 ± 0.7 kcal/mol

* * *

reactant: CS(=O)C=N.O=CO
product: CS(=O)C(N)OC=O
barrier: 14.9 ± 0.6 kcal/mol

reactant: CS(=O)C=N.O=CO
product: C[S+](O)[CH-]NOC=O
barrier: 51.0 ± 0.6 kcal/mol

reactant: CS(=O)C=N.O=CO
product: C[S+](O)[CH-]NC(=O)O
barrier: 66.1 ± 0.6 kcal/mol

* * *

reactant: C=CC=C.N=CC(F)(F)F
product: FC(F)(F)C1CC=CCN1
barrier: 23.7 ± 0.7 kcal/mol

reactant: C=CC=C.N=CC(F)(F)F
product: C/C=C/CC(=N)C(F)(F)F
barrier: 68.1 ± 0.8 kcal/mol

* * *

reactant: C=P.N=CC1CO1
product: CPN/C=C1\CO1
barrier: 23.5 ± 0.5 kcal/mol

reactant: C=P.N=CC1CO1
product: C=PNCC1CO1
barrier: 30.0 ± 0.5 kcal/mol

reactant: C=P.N=CC1CO1
product: CP/N=C\C1CO1
barrier: 30.3 ± 0.5 kcal/mol

reactant: C=P.N=CC1CO1
product: N=CC1CCPO1
barrier: 39.5 ± 2.1 kcal/mol

* * *

reactant: C/C=C(/O)N=O.C1=CNN1
product: C[C@H]1C(O)=[N+]([O-])[C@@H]2NN[C@H]12
barrier: 16.1 ± 0.9 kcal/mol

reactant: C/C=C(/O)N=O.C1=CNN1
product: C1=NNC1.C=C/C(O)=N/O
barrier: 26.6 ± 0.8 kcal/mol

* * *

reactant: CC/C=C\C(Cl)=C=S
product: C/C=C\C=C(\Cl)C=S
barrier: 25.2 ± 0.6 kcal/mol

reactant: CC/C=C\C(Cl)=C=S
product: CCC1C=C(Cl)C1=S
barrier: 29.8 ± 0.6 kcal/mol

reactant: CC/C=C\C(Cl)=C=S
product: Cl[C@]12C=CCC[C@H]1S2
barrier: 47.4 ± 0.6 kcal/mol

reactant: CC/C=C\C(Cl)=C=S
product: C=C/C=C(/Cl)C(C)=S
barrier: 60.1 ± 0.6 kcal/mol